Computed reactions, easiest found (gas phase, electronic energies; products in contact)

reaction, barrier, reaction energy (kJ/mol)
[SiH3]C(Cl)C[S-]>>[Cl-].[SiH3]C1CS1  18 ± 1  -33 ± 2
[SiH3]C(Cl)C[S-]>>[Cl-].[SiH3]/C=C\S  164 ± 1  -3 ± 2
[SiH3]C(Cl)C[S-]>>[SiH3][C-](Cl)CS  189 ± 2  155 ± 2
CC(=O)CC(Cl)C[S-]>>CC(=O)CC1CS1.[Cl-]  39 ± 2  -41 ± 2
CC(=O)CC(Cl)C[S-]>>CC(=O)/C=C/CS.[Cl-]  73 ± 2  -4 ± 2
CC(=O)CC(Cl)C[S-]>>C=C([O-])CC(Cl)CS  95 ± 2  76 ± 2
CC(=O)CC(Cl)C[S-]>>C=CCSC(C)=O.[Cl-]  137 ± 2  -12 ± 2
[S-]CC(Cl)C1CCC1>>SCC=C1CCC1.[Cl-]  138 ± 2  -11 ± 2
[S-]CC(Cl)C1CCC1>>SC[C-](Cl)C1CCC1  202 ± 2  182 ± 2
[S-]CC(Cl)C1CCC1>>[CH2-]C[C@H]1CSC[C@@H]1Cl  218 ± 2  161 ± 2
[S-]CC(Cl)C1CCC1>>[CH2-]CC[C@H]1SC[C@H]1Cl  276 ± 2  248 ± 2
[S-]CC(Cl)c1ccc(Cl)cc1>>ClC1=CC2SCC=C2C=C1.[Cl-]  112 ± 3  29 ± 3
[S-]CC(Cl)c1ccc(Cl)cc1>>SC[C-](Cl)c1ccc(Cl)cc1  160 ± 3  95 ± 3
[S-]CC(Cl)c1ccc(Cl)cc1>>Cl[CH-]CSc1ccc(Cl)cc1  240 ± 3  190 ± 3
[S-]CC(Cl)c1ccc(Cl)cc1>>ClC12C=CC(=CCS1)C=C2.[Cl-]  248 ± 3  214 ± 3
[S-]CC(Cl)c1ccc(Cl)cc1>>S/C=C/c1ccc(Cl)cc1.[Cl-]  260 ± 3  -66 ± 3
C[Si](C)(C)C(Cl)C[S-]>>C[Si](C)(C)C1CS1.[Cl-]  14 ± 2  -48 ± 2
C[Si](C)(C)C(Cl)C[S-]>>C[Si](C)(C)/C=C\S.[Cl-]  159 ± 2  -21 ± 2
C[Si](C)(C)C(Cl)C[S-]>>C[Si](C)(C)/C=C/S.[Cl-]  163 ± 2  -27 ± 3
C[Si](C)(C)C(Cl)C[S-]>>C[Si](C)(C)[C-](Cl)CS  190 ± 2  161 ± 2
C[Si](C)(C)C(Cl)C[S-]>>C=C(Cl)[Si](C)(C)C.[SH-]  196 ± 2  65 ± 2
Nc1ccc(C(Cl)C[S-])cc1>>NC1=CC2SCC=C2C=C1.[Cl-]  116 ± 3  20 ± 3
Nc1ccc(C(Cl)C[S-])cc1>>C=C(Cl)c1ccc(N)cc1.[SH-]  194 ± 3  45 ± 3
Nc1ccc(C(Cl)C[S-])cc1>>NC12C=CC(=CCS1)C=C2.[Cl-]  231 ± 3  201 ± 3